Isomers by computed energy, eV (gas phase, no zero-point energy; best shapes found; from a machine-learned potential)

| isomer | energy |
|---|---|
| C[C@@H]1OC=C(CN)[C@@]1(O)S | 0.00 |
| CCO/C=C(/CN)C(=O)S | 0.15 ± 0.03 |
| C=C[C@](O)(S)[C@@H](C=O)CN | 0.37 ± 0.03 |

| isomer | energy |
|---|---|
| CO/C=C/c1ccc(C#N)cc1 | 0.00 |
| CO[C@@H]1C=C2C=CC(C#N)=C[C@H]21 | 1.98 ± 0.04 |
| COC=C=C1C=CC(C#N)C=C1 | 2.06 ± 0.04 |

| isomer | energy |
|---|---|
| C=C(C)C(CN)C/C=C/C | 0.00 |
| C=CCCC(CN)C(=C)C | 0.06 ± 0.03 |
| C=C(C)C(CN)CC1CC1 | 0.36 ± 0.03 |

| isomer | energy |
|---|---|
| C#C[C@@]1(O)C[C@@H](OC)CC1=C | 0.00 |
| C=C(C=C=C(O)C(=C)C)OC | 0.08 ± 0.02 |
| C=C=C(O)/C(C)=C/C(=C)OC | 0.18 ± 0.02 |
| C#C/C(O)=C(/C)CC(=C)OC | 0.22 ± 0.02 |
| C#CC(=O)[C@@]1(C)C[C@]1(C)OC | 0.30 ± 0.02 |
| CO[C@@]12CC=C=C(O)[C@]1(C)C2 | 0.74 ± 0.02 |
| C=C(C/C(C)=C1/OC1=C)OC | 0.92 ± 0.02 |

| isomer | energy |
|---|---|
| CC(CN)c1ccco1 | 0.00 |
| C[C@@H]1CN[C@@]12C=CCO2 | 0.97 ± 0.03 |
| CC(C=C=CC=O)CN | 1.27 ± 0.03 |
| C[C@@H]1[C@@H](N)[C@]12C=CCO2 | 1.31 ± 0.03 |
| CC(=C=C/C=C\O)CN | 1.51 ± 0.03 |

| isomer | energy |
|---|---|
| CCC1(C)OCC=C(C)O1 | 0.00 |
| C/C=C(\C)OC/C=C(/C)O | 0.78 ± 0.02 |
| CCC1(C)O[C-](C)C=C[OH+]1 | 3.26 ± 0.02 |

| isomer | energy |
|---|---|
| FC1C=CBC1 | 0.00 |
| C=C1BCC1F | 1.20 ± 0.02 |
| BCC(F)C#C | 2.05 ± 0.02 |

| isomer | energy |
|---|---|
| NC(Cl)CCO | 0.00 |
| NCC(O)CCl | 0.07 ± 0.02 |
| NCC(Cl)CO | 0.12 ± 0.02 |
| [NH3+]C[C-](Cl)CO | 2.76 ± 0.02 |

| isomer | energy |
|---|---|
| [N-]=[N+]=NC(=O)/C=C\Cl | 0.00 |
| Cl/C=C\c1nnno1 | 0.54 ± 0.02 |
| [N-]=[N+]=NC(Cl)C=C=O | 0.62 ± 0.02 |
| O=C1N=NN2[C@H](Cl)[C@H]12 | 1.06 ± 0.02 |
| [N-]=[N+]=NC(O)=C=CCl | 1.53 ± 0.02 |

| isomer | energy |
|---|---|
| C=C1C(=O)C[C@@H](C)[C@]1(C)S | 0.00 |
| C=CC/C(O)=C(\C)C(C)=S | 0.66 ± 0.03 |
| C=CCC(=O)/C(C)=C(/C)S | 0.76 ± 0.03 |
| C/C(S)=C(\C)C1C=CCO1 | 1.06 ± 0.03 |